Easiest calculated reactions found for CC(=O)OC(=O)CS(C)(=O)=O, by partner (gas phase, no zero-point energy; reactants and products apart; closed-shell steps only; ±1 kcal/mol)

- methylamine → CNC(C)=O.CS(=O)(=O)CC(=O)O (barrier 4 kcal/mol, reaction energy -16 kcal/mol)
- dimethylborane → CB(C)OC(C)OC(=O)CS(C)(=O)=O (barrier 9 kcal/mol, reaction energy -49 kcal/mol)
- formonitrile oxide → CC(=O)O/C=N\OC(=O)CS(C)(=O)=O (barrier 26 kcal/mol, reaction energy -30 kcal/mol)
- hydrazine → CC(O)(NN)OC(=O)CS(C)(=O)=O (barrier 28 kcal/mol, reaction energy -12 kcal/mol)
- methanethiol → CS(=O)(=O)CC(=O)O.CSC(C)=O (barrier 35 kcal/mol, reaction energy -10 kcal/mol)
- hydrogen chloride → CC(=O)OC(O)(Cl)CS(C)(=O)=O (barrier 36 kcal/mol, reaction energy -5 kcal/mol)
- 1,3-butadiene → C=CC(C)OC(=C)OC(=O)CS(C)(=O)=O (barrier 41 kcal/mol, reaction energy 6 kcal/mol)
- imidazole → CC(=O)OC(=O)[C@@H]([C@H]1CN=CN1)S(C)(=O)=O (barrier 42 kcal/mol, reaction energy -2 kcal/mol)
- hydrogen cyanide → C=C(OC=N)OC(=O)CS(C)(=O)=O (barrier 48 kcal/mol, reaction energy 14 kcal/mol)
- boron trifluoride → C/C(OC(=O)C=S(C)(=O)O)=[O+]/[B-](F)(F)F (barrier 52 kcal/mol, reaction energy 23 kcal/mol)
- methyl vinyl ether → COCCOS(C)(=O)=CC(=O)OC(C)=O (barrier 60 kcal/mol, reaction energy 22 kcal/mol)
- nitric acid → COS(=O)(=O)CC(=O)OC(C)=O.O=NO (barrier 96 kcal/mol, reaction energy -20 kcal/mol)